Calculated reactions (electronic energies, gas phase; relative to separate molecules; closed-shell steps only)

Start: C[C@@H](P)[C@H](O)S.O=C1CC(=S)S1
→ C[C@@H](P)[C@H](O)SC(=O)CC(=S)S: barrier 99 ± 4 kJ/mol
→ C[C@@H](P)[C@H](O)S[C@@]1(O)CC(=S)S1: barrier 165 ± 4 kJ/mol  (addition)
→ C[C@@H](P)[C@@H](S)O[C@@]1(O)CC(=S)S1: barrier 172 ± 4 kJ/mol  (addition)


Start: C#CNOC#C.CS/C=C(\C)Cl
→ C#CON(C#C)[C@@H](SC)[C@H](C)Cl: barrier 167 ± 4 kJ/mol  (addition)


Start: CC/C=C\CCCC(C)C
→ CCC[C@@H]1CC[C@H]1C(C)C: barrier 416 ± 2 kJ/mol


Start: C=COC(=S)C(C)(C)C(=C)C
→ C#C.C=C(C)C(C)(C)C(=O)S: barrier 244 ± 3 kJ/mol  (loss of acetylene)
→ C=C=C.C=COC(S)=C(C)C: barrier 304 ± 3 kJ/mol


Start: C/C(Cl)=C(C)\C=C(\N)O
→ C/C(=C/C(N)=O)C(C)Cl: barrier 77 ± 3 kJ/mol  ([1,5] hydrogen shift)
→ C/C(Cl)=C(/C)C=C=O.N: barrier 172 ± 3 kJ/mol  (loss of ammonia)
→ C=C(Cl)/C(C)=C\C(N)O: barrier 202 ± 3 kJ/mol  ([1,5] hydrogen shift)
→ C/C(Cl)=C(/C)CC(=N)O: barrier 255 ± 3 kJ/mol  ([1,3] hydrogen shift)
→ C=C=C(C)/C=C(/N)O.Cl: barrier 286 ± 3 kJ/mol  (loss of hydrogen chloride)
→ C.CC(Cl)=C=CC(N)=O: barrier 297 ± 3 kJ/mol  (loss of methane)


Start: CC1(SCCO)N=CNB1S
→ C[C@@]12N[C@@H](NB1S)OCCS2: barrier 183 ± 3 kJ/mol
→ CC1=NCNB1S.OCC=S: barrier 185 ± 3 kJ/mol
→ OCCSC1=NC=[NH+][BH-](S)C1: barrier 243 ± 3 kJ/mol
→ C=CSC1(C)N=CNB1S.O: barrier 311 ± 3 kJ/mol  (loss of water)
→ CC1(SCCO)NC=NB1S: barrier 413 ± 3 kJ/mol


Start: CCOC1=NCSN(C)C1
→ C=C.CN1CC(=O)NCS1: barrier 213 ± 3 kJ/mol  (loss of ethylene)
→ CCO/C(CNC)=N/C=S: barrier 258 ± 3 kJ/mol
→ CCOC(/C=N\C)=N/CS: barrier 290 ± 9 kJ/mol
→ C=N/C(=C\N(C)S)OCC: barrier 295 ± 3 kJ/mol
→ CC=O.CN1CC=NCS1: barrier 390 ± 3 kJ/mol  (loss of acetaldehyde)


Start: CC(=N)CPS.O=C1CNNS1
→ CC(N)(CPS)N1CC(=O)SN1: barrier 187 ± 4 kJ/mol  (addition)
→ CC(=N)CP(S)C1(O)CNNS1: barrier 203 ± 4 kJ/mol  (addition)
→ CC(=N)N1NCC(=O)S1.CPS: barrier 286 ± 4 kJ/mol